O=C=NCS with 6 partners: lowest computed barriers found (electronic energies, gas phase; relative to separate molecules; products apart, ions in contact; ±0.02 eV)

- formic acid → O=CO/C(O)=N\CS (barrier 0.80 eV, reaction energy 0.21 eV)
- vinyl alcohol → O=CC/C(O)=N\CS (barrier 0.92 eV, reaction energy -0.58 eV)
- dimethylamine → C=S.C[NH2+]C.N#C[O-] (barrier 0.95 eV, reaction energy 0.73 eV)
- hydrogen chloride → O=C(Cl)NCS (barrier 0.96 eV, reaction energy -0.71 eV)
- methyl vinyl ether → COCCC(=O)/N=C\S (barrier 1.56 eV, reaction energy -0.70 eV)
- formonitrile oxide → C#N.O=C=NC[SH]=O (barrier 2.07 eV, reaction energy -1.21 eV)